Addition: 15 computed examples (gas phase, electronic energies; relative to separate molecules; closed-shell steps only; from a machine-learned potential)

reaction energy, barrier in eV
- CC(C=O)NO.CC1(N)NP1 → C[C@@H](COP1N[C@]1(C)N)NO: -1.28 ± 0.03, 1.45 ± 0.03
- CNC1=CCC1.C[C-]1C2O[S+]12 → CN[C-]1CCC1C1(C)C2O[S+]21: 1.48 ± 0.09, 1.50 ± 0.03
- C#CNC(=C)O.COSC#CCl → C#CNC(=C)O/C(Cl)=C/SOC: -1.41 ± 0.04, 1.90 ± 0.04
- CCPC(C)=O.O=Cc1ccco1 → CC/P=C(\C)OC(O)c1ccco1: 0.04 ± 0.04, 1.14 ± 0.04
- CC1=C(P)C1=O.CPC=C=CO → C/P=C/C(=C/O)C1(O)C(C)=C1P: -1.31 ± 0.04, 1.71 ± 0.04
- C=C(N)C(N)=S.C=CC/C=C/Br → C=C(C/C=C/Br)S/C(N)=C(\C)N: -0.46 ± 0.04, 2.21 ± 0.04
- C=C(F)C(C)Cl.N=C1CCOS1 → C[C@@H](Cl)[C@H](F)CNC1=CCOS1: -0.50 ± 0.04, 1.92 ± 0.04
- NC1=CC(N)O1.O=C=C1OCO1 → N=C1O[C@@H](N)[C@@H]1C(O)=C1OCO1: -2.57 ± 0.04, -0.15 ± 0.04
- O=C1OCC1=S.S=C1N=CCN1 → OC1=C(SN2CC=NC2=S)CO1: 0.44 ± 0.04, 1.49 ± 0.04
- BCC=O.C/N=C(\O)S → BCC(O)N(C)C(O)=S: -1.21 ± 0.03, 0.27 ± 0.03
- C=C(Cl)C#N.CC#CC(=N)N → C=C=C(C(=N)N)C(=N)C(=C)Cl: -0.48 ± 0.03, 1.78 ± 0.03
- FC1C=NCO1.N=C1CC=CO1 → N=C1C[C@@H]([C@H]2N=CO[C@@H]2F)CO1: -1.42 ± 0.04, 1.48 ± 0.04
- CC(C)=NO.N=C=NCF → CC(C)(N=O)/C(N)=N\CF: -0.01 ± 0.03, 1.78 ± 0.03
- B1C=N1.C/N=N/CN → C=NN(CN)N1BC1: 0.17 ± 0.02, 1.85 ± 0.02
- CC1(C)CC1S.O=C1[BH2-][N+](=S)C1 → CC1(C)CC1S[N+]1(S)[BH2-]C(=O)C1: -0.94 ± 0.09, 0.83 ± 0.09